Calculated relative energies of isomers, eV (gas phase, electronic energies; best shapes found; machine-learned potential)

C/N=C/C1COCCN1C  0.00
C=COCC(/C=N/C)NC  0.41 ± 0.03
C=COC/C(=C\NC)NC  0.54 ± 0.03

CC(C)(C)CCOS(=O)(=O)O  0.00
CC(C)(C)CC[OH+]S(=O)(=O)[O-]  0.65 ± 0.03
CC(C)(C)C1COS1(=O)(O)O  2.03 ± 0.04

CC(O)NS  0.00
CC(S)NO  1.12 ± 0.02
ONCCS  1.29 ± 0.02
CC([S-])[NH2+]O  1.89 ± 0.02

C[C@@H]1CC[C@@](N)(C#N)C1  0.00
C[C@H]1CC(=N)C(=N)[C@H]1C  0.31 ± 0.03
C[C@H]1C[C@@]2(N)C[C@@H]1C2=N  1.15 ± 0.03